Easiest reactions found, calculated (gas phase, electronic energies; reactants and products apart; closed-shell steps only; from a machine-learned potential)

From CC(C)CC=C=O
→ CC1(C)CC1C=O: barrier 2.52 ± 0.01 eV; reaction energy 0.11 ± 0.01 eV
→ CC1CCC(=O)C1: barrier 2.86 ± 0.01 eV; reaction energy -0.95 ± 0.01 eV
→ C=CC.C=CC=O: barrier 2.86 ± 0.09 eV; reaction energy 1.05 ± 0.01 eV
→ CC1CC=C(O)C1: barrier 3.22 ± 0.01 eV; reaction energy -0.44 ± 0.01 eV
→ C#CO.C=C(C)C: barrier 3.25 ± 0.01 eV; reaction energy 2.34 ± 0.01 eV

From C=COC.CC(=C=O)C1CC1
→ C=C(C(=O)C(C)OC)C1CC1: barrier 1.69 ± 0.02 eV; reaction energy -1.12 ± 0.02 eV
→ COC(C)C(=O)C(C)=C1CC1: barrier 2.05 ± 0.02 eV; reaction energy -0.89 ± 0.02 eV
→ C[OH+][CH-]CCC(=C=O)C1CC1: barrier 4.21 ± 0.02 eV; reaction energy 2.80 ± 0.02 eV

From CC1(S)C=C=NCN1CO
→ C/C(S)=C\C#N.C=NCO: barrier 0.43 ± 0.03 eV; reaction energy -1.02 ± 0.03 eV
→ C/C(S)=C/C#N.C=NCO: barrier 0.46 ± 0.03 eV; reaction energy -1.08 ± 0.03 eV
→ CC1([S-])C=C=[NH+]CN1CO: barrier 1.28 ± 0.03 eV; reaction energy 1.24 ± 0.03 eV
→ CC(=S)C=C=NCNCO: barrier 1.48 ± 0.03 eV; reaction energy -1.11 ± 0.03 eV

From C=CCC(=O)C=O
→ O=C1C=CCC1O: barrier 2.41 ± 0.01 eV; reaction energy -0.76 ± 0.01 eV
→ C=C/C=C1/OC1O: barrier 2.68 ± 0.01 eV; reaction energy 1.23 ± 0.01 eV
→ C=CC[C]O.[C-]#[O+]: barrier 2.75 ± 0.01 eV; reaction energy 2.27 ± 0.01 eV
→ C=CC(C=O)C=O: barrier 2.80 ± 0.01 eV; reaction energy 0.15 ± 0.01 eV
→ O=C1CCCC1=O: barrier 2.82 ± 0.09 eV; reaction energy -0.86 ± 0.01 eV
→ C#C.C=C(O)C=O: barrier 3.01 ± 0.01 eV; reaction energy 1.68 ± 0.01 eV
→ C=C/C=C/OC=O: barrier 3.19 ± 0.09 eV; reaction energy -0.19 ± 0.01 eV
→ O=C1C=CCOC1: barrier 3.32 ± 0.01 eV; reaction energy -0.29 ± 0.01 eV

From C#[N+][O-].C=CCCC=C=O
→ O=C=CCCC1CC=NO1: barrier 0.53 ± 0.03 eV; reaction energy -2.05 ± 0.03 eV
→ O=C=CCCC1C=NOC1: barrier 0.65 ± 0.03 eV; reaction energy -1.91 ± 0.03 eV
→ C=CCC/C=C(/[O-])C=[N+]=O: barrier 0.97 ± 0.09 eV; reaction energy 0.34 ± 0.09 eV
→ C=CC/C=C/C(=O)[N+](=C)[O-]: barrier 1.69 ± 0.03 eV; reaction energy -1.23 ± 0.03 eV

From Nc1ccc(C(=O)C(=O)B(O)O)cc1
→ N=C1C=CC(C(=O)C(=O)B(O)O)=CC1: barrier 3.55 ± 0.04 eV; reaction energy 1.29 ± 0.04 eV